Computed reactions and their energies (gas phase, no zero-point energy; products apart; machine-learned potential, ±0.6 kcal/mol)

C[C:2](CCNC[CH:3]=O)=[CH2:1] → C[CH:2]1CCNC[C:3](=O)[CH2:1]1 (rearrangement): broken C3–H4; formed C1–C3, C2–H4; ΔE = -22.3 kcal/mol

C[C:2](CCN[CH2:3][CH:4]=O)=[CH2:1] → C[C:2]1([CH2:1][CH:4]=O)CCN[CH2:3]1 (rearrangement): broken C3–C4; formed C1–C4, C2–C3; ΔE = -14.8 kcal/mol

C=C(C)CC[NH:1][CH2:2][CH:3]=O → C=C(C)CC[N:1]=[CH2:2].[H:4][H:5].[O+]#[C-:3] (fragmentation): broken N1–H4, C2–C3, C3–H5; formed H4–H5; ΔE = 32.1 kcal/mol

C=C(C)CC[NH:1][CH2:2]C=O → C=C(C)CC[NH2+:1]/[CH:2]=C/[O-] ([1,2] hydrogen shift): broken C2–H3; formed N1–H3; ΔE = 35.4 kcal/mol

C[C:2](CC[NH:3]CC=O)=[CH2:1] → C[CH:2]1CC[N:3](CC=O)[CH2:1]1 (rearrangement): broken N3–H4; formed C1–N3, C2–H4; ΔE = -10.3 kcal/mol